Calculated relative energies of isomers, kcal/mol (gas phase, no zero-point energy; best shapes found; ±0.6 kcal/mol)

O/C=C(\F)CCF < C/C(F)=C(/F)CO < OC[C@@]1(F)C[C@@H]1F
0.0, 3.8, 16.0

CC(N)(N)C(=O)C(C)(F)CF < CC(N)(N)[C@@]1(F)OC[C@@]1(C)F < C[C@@]1(F)C[NH2+][C@@](C)(N)[C@]1([O-])F
0.0, 8.5, 13.2